Reactions found by calculation (electronic energies, gas phase; reactants and products apart)

C[C:1](CN)([OH:2])[N:3](O)CN → C[C:1](CN)=[O:2].NC[NH:3]O (fragmentation): broken C1–N3, O2–H4; formed N3–H4; activation energy 139 ± 3 kJ/mol; reaction energy 58 ± 3 kJ/mol

CC(O)(CN)[N:1]([OH:2])[CH2:3]N → CC(O)(CN)/[N:1]=[CH:3]/N.[OH2:2] (loss of water): broken N1–O2, C3–H4; formed O2–H4; activation energy 257 ± 3 kJ/mol; reaction energy -141 ± 3 kJ/mol

NCN(O)[C:2](CN)([CH3:1])[OH:3] → NCN(O)[C:2](CN)=[O:3].[CH4:1] (loss of methane): broken C1–C2, O3–H4; formed C1–H4; activation energy 324 ± 3 kJ/mol; reaction energy 5 ± 3 kJ/mol

CC[CH:1]1C[CH:2]=C(F)[O:3]1 → CC[C@@H:1]1C[C@H:2]1C(F)=[O:3] ([1,3] shift of a group): broken C1–O3; formed C1–C2; activation energy 196 ± 2 kJ/mol; reaction energy -50 ± 2 kJ/mol

CC[CH:1]1C[CH:2]=C(F)[O:3]1 → CC[C@@H:1]1C[C@@H:2]1C(F)=[O:3] ([1,3] shift of a group): broken C1–O3; formed C1–C2; activation energy 199 ± 9 kJ/mol; reaction energy -46 ± 2 kJ/mol

C[CH2:1][CH:2]1C[CH:3]=C(F)[O:4]1 → C/[CH:1]=[CH:2]/C[CH2:3]C(F)=[O:4] (rearrangement): broken C1–H5, C2–O4; formed C3–H5; activation energy 252 ± 2 kJ/mol; reaction energy -66 ± 2 kJ/mol

FC1(Cl)C[CH:4]=[CH:3]1.[O-]C1=[C:2]=[NH+:1]NC1 → O=C1CN[N:1]=[C:2]1[C@@H:4]1C[C@@](F)(Cl)[CH2:3]1 (addition): broken N1–H5; formed C2–C4, H5–C3; activation energy 36 ± 4 kJ/mol; reaction energy -326 ± 4 kJ/mol

F[C:2]1(Cl)CC=[CH:3]1.[O-]C1=[C:1]=[NH+]NC1 → O=C1CNN[C@@:1]12[C@@:2](F)(Cl)CC=[CH:3]2 (two become one): broken C2–C3; formed C1–C2, C1–C3; activation energy 262 ± 4 kJ/mol; reaction energy -318 ± 4 kJ/mol

CN1[C@@H:1]([NH2:2])[C@H:3]1C(F)=[O:4] → CN([CH:1]=[NH:2])/[CH:3]=C(/F)[OH:4] (rearrangement): broken C1–C3, N2–H5; formed O4–H5; activation energy 81 ± 2 kJ/mol; reaction energy -13 ± 2 kJ/mol

CN1[C@@H:1](N)[C@H:2]1C(=O)F → CN([CH:1]=[NH2+])/[CH:2]=C(/[O-])F (ring opening): broken C1–C2; activation energy 123 ± 3 kJ/mol; reaction energy 14 ± 3 kJ/mol

N[C@@H]1[N:2]([CH3:1])[C@@H:3]1C(F)=[O:4] → NC([N:2]=[CH2:1])/[CH:3]=C(/F)[OH:4] (rearrangement): broken C1–H5, N2–C3; formed O4–H5; activation energy 186 ± 2 kJ/mol; reaction energy 21 ± 2 kJ/mol

N[C@@H]1[N:2]([CH3:1])[C@@H:3]1C(F)=[O:4] → NC([N:2]=[CH2:1])/[CH:3]=C(\F)[OH:4] (rearrangement): broken C1–H5, N2–C3; formed O4–H5; activation energy 307 ± 2 kJ/mol; reaction energy 46 ± 2 kJ/mol

CN1[C@@H](N)[C@H:1]1C(F)=[O:2] → CN1C(N)/[C:1]1=C(/F)[OH:2] ([1,3] hydrogen shift): broken C1–H3; formed O2–H3; activation energy 342 ± 2 kJ/mol; reaction energy 152 ± 2 kJ/mol